Isomers, calculated energies in kcal/mol (gas phase, no zero-point energy; best shapes found; from a machine-learned potential)

CC(S)CC(N)=O < CC(S)CC(=N)O < N[C@]1(O)C[C@@H](S)C1
0.0, 12.5 ± 0.5, 29.0 ± 0.5

BCC1(C=C)CCOC1 < BCC(C=C)(C=C)CO < BC[C@@]1(C=C)CO[C@@H]1C < BC[C@@]1(C=C)CO[C@H]1C < BC[C@@]1(CO)[C@@H]2CC[C@@H]21
0.0, 10.1 ± 0.6, 14.2 ± 0.6, 15.0 ± 0.6, 20.6 ± 0.6

CC(=C=C=O)C=O < C=C1C(=C=O)C1O < CC1=COC1=C=O
0.0, 24.8 ± 0.3, 27.5 ± 0.3

CCCC1CCSN1C < C=NC(CCC)CCS < CCCC(CC=S)NC < C=CC(CCC)N(C)S
0.0, 4.3 ± 0.6, 8.5 ± 0.6, 20.6 ± 0.6

C[C@@H]1CCC(=O)[C@H](C)O1 < CCCCC(=O)C(C)=O < C/C=C(/O)CCC(C)=O
0.0, 1.6 ± 0.4, 6.7 ± 0.4

C=C(CC)COC(=O)NN[SiH3] < C=C(CC)CO/C(O)=N\N[SiH3] < CC=C1COC(NN[SiH3])OC1
0.0, 19.0 ± 0.8, 27.3 ± 0.8

CN[C@]12CC[C@H](CC1)N2 < CCC1(NC)CCC=N1 < CC/C=N\C(CC)=N\C
0.0, 2.3 ± 0.6, 14.7 ± 0.6

NC=C=C(N)O < NC#CC(N)O < NC1=[C-]C(O)[NH2+]1
0.0, 8.4 ± 0.4, 53.1 ± 0.4

C=CC[C@@H]1CC[C@@H](Br)O1 < C=C/C=C/CCC(O)Br < C/C=C/[C@@H]1C[C@@H]1[C@H](O)Br < C/C=C/[C@@H]1C[C@@H]1[C@@H](O)Br < O[C@@H](Br)CC[C@H]1C=CC1
0.0, 8.2 ± 0.6, 15.4 ± 0.6, 15.9 ± 0.6, 19.9 ± 0.6

N#CCCCC=O < N=C1C[C@@H]2C[C@@H]2O1 < N#CC[C@@H]1C[C@@H]1O
0.0, 16.7 ± 0.5, 19.1 ± 0.5